Calculated reactions, lowest barriers found (gas phase, no zero-point energy; reactants and products apart; closed-shell steps only)

CC(=O)F.c1c[nH]cn1
→ C[C@@]1(F)O[C@H]2N=C[C@@H]1N2: barrier 1.52 ± 0.03 eV, reaction energy 0.91 ± 0.03 eV  ([4+2] cycloaddition)
→ C[C@@]1(F)O[C@@H]2C=N[C@H]1N2: barrier 1.77 ± 0.03 eV, reaction energy 1.15 ± 0.03 eV  ([4+2] cycloaddition)
→ C[C@@](O)(F)[C@@H]1C=NC=N1: barrier 2.05 ± 0.03 eV, reaction energy 0.40 ± 0.03 eV  (addition)
→ C=C(F)OC1CN=CN1: barrier 2.21 ± 0.03 eV, reaction energy 1.19 ± 0.03 eV  (addition)
→ CC(O)(F)n1ccnc1: barrier 2.33 ± 0.03 eV, reaction energy -0.16 ± 0.03 eV  (addition)


CC(/C=C/[SiH3])CCN
→ C[C@@H]1CCN[C@@H]1C[SiH3]: barrier 2.12 ± 0.02 eV, reaction energy -0.50 ± 0.02 eV
→ C[C@@H]1C[C@@H](N)[C@@H]([SiH3])C1: barrier 4.33 ± 0.02 eV, reaction energy -0.64 ± 0.02 eV


CCC(C)C(=O)C#CCON
→ C=C=CC(=O)C(C)CC.N=O: barrier 2.02 ± 0.04 eV, reaction energy 0.79 ± 0.03 eV
→ C=CCC.NOCC=C=C=O: barrier 2.44 ± 0.03 eV, reaction energy 1.35 ± 0.03 eV
→ CCC(C)C(=O)C#CC=O.N: barrier 2.55 ± 0.03 eV, reaction energy -1.27 ± 0.03 eV  (loss of ammonia)
→ C/C=C(/O)C#CCON.C=C: barrier 2.58 ± 0.03 eV, reaction energy 1.52 ± 0.03 eV  (loss of ethylene)


CSCC(=O)F.Oc1ccccc1
→ CSCC(O)(F)Oc1ccccc1: barrier 1.70 ± 0.04 eV, reaction energy -0.16 ± 0.04 eV  (addition)
→ CSC[C@@]1(F)O[C@@H]2C=C[C@H]1C(O)=C2: barrier 2.20 ± 0.04 eV, reaction energy 1.27 ± 0.04 eV  ([4+2] cycloaddition)
→ CSC[C@@]1(F)O[C@H]2C=C[C@@H]1C=C2O: barrier 2.28 ± 0.04 eV, reaction energy 1.30 ± 0.04 eV  ([4+2] cycloaddition)
→ CSC.O=C(F)Oc1ccccc1: barrier 3.44 ± 0.04 eV, reaction energy 0.06 ± 0.04 eV


C1=CCC=C1.O=C(F)CC(F)(F)F
→ OC(F)(CC(F)(F)F)C1C=CC=C1: barrier 1.55 ± 0.04 eV, reaction energy -0.41 ± 0.04 eV  (addition)
→ F/C(=C/C(F)(F)F)OC1C=CCC1: barrier 1.65 ± 0.04 eV, reaction energy 0.44 ± 0.04 eV  (addition)
→ F/C(=C\C(F)(F)F)OC1C=CCC1: barrier 1.71 ± 0.04 eV, reaction energy 0.45 ± 0.04 eV  (addition)
→ O=C(F)[C@@H]([C@H]1C=CCC1)C(F)(F)F: barrier 1.97 ± 0.04 eV, reaction energy -0.81 ± 0.04 eV  (addition)
→ O=C(CC(F)(F)F)[C@@H]1C=C[C@H](F)C1: barrier 2.08 ± 0.04 eV, reaction energy -0.38 ± 0.04 eV
→ O=C(F)[C@@H]1C=C[C@H](CC(F)(F)F)C1: barrier 3.01 ± 0.04 eV, reaction energy -1.10 ± 0.04 eV
→ O=C(F)[C@@H]1CC=C[C@@H]1CC(F)(F)F: barrier 3.02 ± 0.04 eV, reaction energy -1.05 ± 0.04 eV


CON1CCNNC1O
→ CONCCNNC=O: barrier 2.03 ± 0.03 eV, reaction energy -0.08 ± 0.03 eV
→ CON(C=O)CCNN: barrier 2.14 ± 0.03 eV, reaction energy 0.06 ± 0.03 eV
→ C.[O-][N+]1=C(O)NNCC1: barrier 2.59 ± 0.09 eV, reaction energy -0.01 ± 0.03 eV  (loss of methane)
→ CON(CC=N)C(N)O: barrier 3.07 ± 0.09 eV, reaction energy -0.39 ± 0.03 eV
→ COCN1CNNC1O: barrier 3.99 ± 0.04 eV, reaction energy -0.93 ± 0.03 eV


C[Si](C)(C)CC(=O)F.[N-]=[N+]=N
→ C[Si](C)(C)CC(=O)N=[N+]=[N-].F: barrier 1.44 ± 0.03 eV, reaction energy -0.14 ± 0.03 eV
→ C[Si](C)(C)CC(O)(F)N=[N+]=[N-]: barrier 1.94 ± 0.03 eV, reaction energy -0.06 ± 0.03 eV  (addition)
→ CN(N=N)[Si](C)(C)CC(=O)F: barrier 2.34 ± 0.03 eV, reaction energy -0.78 ± 0.03 eV


CO.O=C(F)CCCl
→ COC(=O)CCCl.F: barrier 1.18 ± 0.02 eV, reaction energy -0.47 ± 0.02 eV
→ COC(O)(F)CCCl: barrier 1.48 ± 0.02 eV, reaction energy -0.42 ± 0.02 eV  (addition)


CC/C(C)=C/ON
→ CC[C@@H](C)[C@H]1NO1: barrier 3.50 ± 0.02 eV, reaction energy 0.05 ± 0.02 eV


C=CO.O=C(F)CC1CO1
→ O=CCC(CO)CC(=O)F: barrier 2.06 ± 0.03 eV, reaction energy -1.95 ± 0.03 eV
→ O=CCO[C@@H](F)C[C@H]1CO1: barrier 2.57 ± 0.03 eV, reaction energy -0.04 ± 0.03 eV  (addition)


CS.O=C(F)CCl
→ CSC(=O)CCl.F: barrier 1.39 ± 0.02 eV, reaction energy -0.29 ± 0.02 eV
→ CSC(O)(F)CCl: barrier 1.67 ± 0.02 eV, reaction energy -0.29 ± 0.02 eV  (addition)
→ F.O=C(CS)CCl: barrier 2.97 ± 0.02 eV, reaction energy 0.02 ± 0.02 eV


CC1=C=CNOC1=C=S
→ CC(=C=C[NH-])C(=O)C#[S+]: barrier 0.26 ± 0.03 eV, reaction energy -0.89 ± 0.09 eV  (ring opening)